Addition, calculated (gas phase, electronic energies; relative to separate molecules; closed-shell steps only)

(reaction energy; kcal/mol)
F.NC(=O)CS → NC(O)(F)CS: 1.1 ± 0.4
C=C(C)NNC.C=C(O)C(N)=O → C=C(OC(C)(C)NNC)C(N)=O: -11.9 ± 0.8
C/C(Cl)=N/CN.CC1=NC1C=N → C[C@](Cl)(/N=C/N)[C@]1(C)N[C@H]1C=N: -35.6 ± 0.8
C#CC1(C)CO1.SP1C=CCC1 → C=C([C@@H]1C=CCP1S)[C@]1(C)CO1: -40.5 ± 0.8
NC(=O)CCC(=O)O.NO → NOC(N)(O)CCC(=O)O: -2.2 ± 0.7
CSC1C=NO1.N#CCC#N → CSC1=CN(C(=N)CC#N)O1: -4.5 ± 0.8
C=CC(=C)OC.NC(=O)CCl → C=CC(C)(OC)O/C(N)=C/Cl: 7.9 ± 0.8
CCNC(C)=O.O=CO → C=C(NCC)OC(O)O: 25.9 ± 0.6
C=C/N=N/S.CC1OCCP1 → C[C@@H]1OC[C@@H](C/C=N\NS)P1: -15.9 ± 0.8
C=C=C=NSC.ON1C=CSC1 → CSNC#CCON1C=CSC1: -13.2 ± 0.8
C=CC(=C)OC.CC(N)=O → C=C=C(CC(C)(N)O)OC: 16.9 ± 0.7
C#CCC(N)=O.O=CO → C=C(CC(N)=O)OC=O: -27.6 ± 0.6
N#Cc1ccc(CC(N)=O)cc1.P → N#Cc1ccc(CC(N)OP)cc1: -3.5 ± 0.9
C=C/C=C/OC.NCC(N)=O → COC/C=C/CNC(=O)CN: -9.4 ± 0.8
C=CN(C)C.CC(=O)OCC(N)=O → CC(=O)OCC(=O)NCCN(C)C: -13.7 ± 0.9